Loss of carbon dioxide, calculated barrier and reaction energy (electronic energies, gas phase; products apart; closed-shell steps only)

(barrier, reaction energy; kcal/mol)
O=COC(=O)C1=CC1 | O=C=O.O=CC1=CC1 | 57.8 ± 0.3 | -7.5 ± 0.3
C[SiH](C)C(O)C(=O)O | C[SiH](C)CO.O=C=O | 70.6 ± 0.6 | 0.2 ± 0.6
C/C(OC(=O)O)=C(\F)Br | C/C(O)=C(\F)Br.O=C=O | 40.9 ± 0.6 | -8.0 ± 0.6
C=CC(C(=O)O)C(C)=S | C/C=C/C(C)=S.O=C=O | 39.6 ± 0.6 | -14.2 ± 0.6
O=COC1CCCC1=O | O=C1CCCC1.O=C=O | 77.2 ± 0.4 | -20.4 ± 0.4
C=CC(C(=O)O)C(C)=S | C/C=C\C(C)=S.O=C=O | 45.2 ± 0.6 | -9.4 ± 0.6
C=CC(C(=O)O)C(C)=S | C=C/C=C(/C)S.O=C=O | 29.6 ± 0.7 | -9.8 ± 0.6
C/N=C/OCC(=O)O | C/N=C/OC.O=C=O | 80.2 ± 0.6 | -6.0 ± 0.6
C/C(OC(=O)O)=C(\F)Br | CC(=O)C(F)Br.O=C=O | 37.8 ± 0.6 | -19.6 ± 0.7
O=COC1CCCC1=O | O=C=O.OC1=CCCC1 | 68.3 ± 0.4 | -8.9 ± 0.4